Loss of acetaldehyde, calculated (gas phase, electronic energies; products apart; closed-shell steps only; from a machine-learned potential, ±0.6 kcal/mol)

(reaction energy; kcal/mol)
C=C(Cl)C(OCC)[SiH2]O>>C/C(Cl)=C\[SiH2]O.CC=O  -1
CC(O)SC1NN1>>CC=O.SC1NN1  15
C=COC(C)/C=C/F>>C=C/C=C/F.CC=O  5
C=COC(C)/C=C/F>>CC=C=CF.CC=O  21
CCN(C)C(C)OCN>>CC=O.CCN(C)CN  11
CCOC(C)C(=O)O>>CC=C(O)O.CC=O  29